Calculated reaction path (gas phase, no zero-point energy; from a machine-learned potential, ±0.7 kcal/mol)

C=C(C)C(C)OC(N)=O → C/C=C(\C)COC(N)=O ([3,3] sigmatropic shift)

Start (Å)
C 2.01 0.78 0.85
C 1.21 0.06 0.05
C 1.54 -0.21 -1.38
C -0.07 -0.50 0.60
C -0.17 -2.01 0.49
O -1.19 0.02 -0.17
C -1.68 1.21 0.26
N -2.61 1.67 -0.62
O -1.33 1.78 1.26
H 1.73 0.99 1.87
H 2.95 1.18 0.50
H 2.47 0.28 -1.67
H 1.65 -1.28 -1.57
H 0.74 0.14 -2.03
H -0.19 -0.18 1.63
H 0.67 -2.47 1.00
H -0.16 -2.33 -0.55
H -1.09 -2.36 0.95
H -2.98 1.02 -1.29
H -3.20 2.40 -0.29

Saddle point (Å), 41.9 kcal/mol above the start
C 1.27 1.06 1.03
C 1.12 -0.09 0.29
C 1.47 -0.13 -1.18
C 0.22 -1.00 0.85
C -0.23 -2.25 0.19
O -1.54 0.03 0.61
C -1.33 1.22 0.24
N -2.00 1.66 -0.89
O -0.50 2.02 0.77
H 1.08 1.04 2.09
H 1.83 1.90 0.66
H 2.19 0.65 -1.41
H 1.91 -1.09 -1.46
H 0.59 0.03 -1.80
H 0.08 -0.94 1.92
H 0.51 -3.03 0.38
H -0.31 -2.12 -0.89
H -1.19 -2.57 0.59
H -2.84 1.15 -1.11
H -2.04 2.65 -1.00

Product (Å), 1.6 kcal/mol from the start
C 0.54 1.09 0.76
C 0.84 -0.19 0.05
C 1.45 -0.05 -1.31
C 0.55 -1.35 0.66
C 0.77 -2.73 0.15
O -2.06 0.79 1.33
C -1.75 1.52 0.42
N -2.64 2.13 -0.42
O -0.49 1.83 0.06
H 0.22 0.92 1.78
H 1.40 1.76 0.74
H 2.40 0.47 -1.25
H 1.61 -1.00 -1.80
H 0.80 0.56 -1.95
H 0.08 -1.28 1.64
H 1.42 -3.29 0.83
H 1.23 -2.75 -0.83
H -0.17 -3.27 0.10
H -3.59 2.16 -0.10
H -2.30 2.88 -0.99

Bond lengths, start to saddle to product (Å; atoms in order): C4–O6 1.45, 2.06, 3.43; C1–O9 3.51, 2.04, 1.44


CC1=C(C)[C@@H]2CN(C)[C@H]12 → CC1=CCN(C)C=C1C (ring opening)

Start (Å)
C 0.67 2.07 -1.74
C 0.06 0.89 -1.07
C 0.29 -0.44 -1.11
C 1.26 -1.32 -1.80
C -0.67 -0.72 0.02
C -0.96 0.81 0.04
C -0.39 0.79 1.48
N -0.01 -0.64 1.36
C -0.59 -1.49 2.37
H -0.09 2.68 -2.23
H 1.40 1.77 -2.49
H 1.18 2.71 -1.02
H 1.90 -1.82 -1.06
H 0.75 -2.10 -2.36
H 1.90 -0.76 -2.48
H -1.44 -1.49 -0.08
H -1.94 1.25 -0.10
H 0.45 1.46 1.69
H -1.17 0.94 2.23
H -0.15 -1.25 3.34
H -0.38 -2.53 2.14
H -1.68 -1.36 2.46

Saddle point (Å), 34.1 kcal/mol above the start
C 0.62 1.98 -1.86
C -0.00 0.91 -1.02
C 0.23 -0.41 -1.04
C 1.23 -1.19 -1.81
C -0.58 -1.07 0.05
C -0.89 1.25 0.11
C -0.50 0.72 1.46
N -0.19 -0.70 1.33
C -0.64 -1.53 2.43
H -0.16 2.58 -2.33
H 1.24 1.56 -2.65
H 1.22 2.65 -1.26
H 1.93 -1.69 -1.14
H 0.75 -1.97 -2.41
H 1.81 -0.56 -2.49
H -0.96 -2.08 -0.08
H -1.46 2.17 0.09
H 0.34 1.28 1.90
H -1.35 0.81 2.14
H -0.20 -1.17 3.35
H -0.32 -2.56 2.26
H -1.73 -1.51 2.53

Product (Å), -37.5 kcal/mol from the start
C 0.10 1.65 -2.18
C -0.03 0.92 -0.87
C 0.65 -0.36 -0.69
C 1.67 -0.84 -1.68
C 0.24 -1.14 0.33
C -0.79 1.40 0.13
C -0.85 0.67 1.44
N -0.76 -0.76 1.21
C -0.86 -1.53 2.43
H -0.47 2.57 -2.16
H -0.27 1.03 -3.00
H 1.14 1.88 -2.39
H 2.05 -1.81 -1.39
H 1.26 -0.92 -2.68
H 2.52 -0.15 -1.74
H 0.62 -2.15 0.46
H -1.32 2.34 0.04
H -0.03 1.00 2.11
H -1.79 0.88 1.96
H -0.09 -1.26 3.16
H -0.77 -2.59 2.21
H -1.84 -1.37 2.89

Bond lengths, start to saddle to product (Å; atoms in order): C5–C6 1.56, 2.34, 2.75


C=NC1=CC[SiH2]OC1N=O → O=N[C@H]1O[SiH2]C[C@H]2CN=C21 (ring closure (ring of 4))

Start (Å)
C 0.86 -1.86 2.13
N 1.12 -0.67 1.75
C 0.39 -0.17 0.65
C -0.95 -0.16 0.60
C -1.74 0.39 -0.56
Si -0.83 1.87 -1.22
O 0.77 1.50 -1.11
C 1.26 0.38 -0.45
N 1.33 -0.74 -1.47
O 2.29 -1.45 -1.33
H 0.14 -2.50 1.61
H 1.37 -2.25 3.00
H -1.49 -0.52 1.47
H -1.82 -0.36 -1.35
H -2.75 0.65 -0.25
H -1.11 3.06 -0.40
H -1.14 2.17 -2.63
H 2.27 0.57 -0.08

Saddle point (Å), 35.9 kcal/mol above the start
C 0.20 -1.77 1.86
N 1.30 -1.01 1.53
C 0.74 -0.21 0.65
C -0.67 -0.16 0.85
C -1.58 0.14 -0.30
Si -0.87 1.68 -1.11
O 0.77 1.61 -0.92
C 1.45 0.48 -0.47
N 1.49 -0.49 -1.63
O 2.52 -1.09 -1.72
H -0.22 -2.41 1.09
H 0.07 -2.11 2.88
H -0.96 0.19 1.83
H -1.58 -0.67 -1.04
H -2.61 0.31 0.01
H -1.33 2.90 -0.41
H -1.21 1.77 -2.54
H 2.48 0.73 -0.19

Product (Å), 7.8 kcal/mol from the start
C -0.24 -1.63 1.57
N 1.14 -1.51 1.00
C 0.85 -0.33 0.56
C -0.57 -0.21 1.02
C -1.52 -0.02 -0.16
Si -0.90 1.50 -1.08
O 0.72 1.63 -0.75
C 1.57 0.59 -0.38
N 1.89 -0.22 -1.62
O 3.01 -0.63 -1.63
H -0.79 -2.43 1.10
H -0.24 -1.75 2.65
H -0.73 0.55 1.80
H -1.47 -0.89 -0.81
H -2.56 0.10 0.16
H -1.50 2.74 -0.56
H -1.14 1.41 -2.53
H 2.50 0.99 0.02

Bond lengths, start to saddle to product (Å; atoms in order): C1–C4 2.92, 2.09, 1.56